Calculated reactions, lowest barriers found (gas phase, electronic energies; reactants and products apart; closed-shell steps only; from a machine-learned potential)

reaction, reaction energy, barrier (kJ/mol)
OC1(O)OCNO1 -> O=C(O)ONCO | -39 ± 2 | 151 ± 2
OC1(O)OCNO1 -> O=C(O)OCNO | -36 ± 2 | 171 ± 2
OC1(O)OCNO1 -> O.O=C1OCNO1 | -1 ± 2 | 175 ± 2
N=C1CNSC1.NC(O)C(F)=S -> N/C(O)=C(\F)SC1(N)CNSC1 | -90 ± 4 | 98 ± 4
N=C1CNSC1.NC(O)C(F)=S -> N[C@H](O)[C@@H](F)SNC1=CSNC1 | -29 ± 4 | 130 ± 4
N=C1CNSC1.NC(O)C(F)=S -> N[C@H](O[C@]1(N)CNSC1)C(F)=S | -62 ± 4 | 152 ± 4
C=C(S)[C@H](C)[C@H](C)F -> CC(=S)[C@H](C)[C@H](C)F | -18 ± 2 | 239 ± 2
C=C(S)[C@H](C)[C@H](C)F -> C=CC(C)C(=C)S.F | 73 ± 2 | 246 ± 2
C=C(S)[C@H](C)[C@H](C)F -> C=C(S)/C(C)=C\C.F | 56 ± 2 | 254 ± 2
C=C(S)[C@H](C)[C@H](C)F -> C/C=C(/C)S.C=CF | 109 ± 2 | 255 ± 2
C=C(S)[C@H](C)[C@H](C)F -> C#C[C@H](C)[C@H](C)F.S | 146 ± 2 | 345 ± 3
C[C@@H](Br)[C@H](C)CBr -> Br.C=CC(C)CBr | 97 ± 2 | 226 ± 2
C[C@@H](Br)[C@H](C)CBr -> Br.C/C=C(/C)CBr | 84 ± 2 | 235 ± 2
C[C@@H](Br)[C@H](C)CBr -> Br.C=C(C)C(C)Br | 80 ± 2 | 238 ± 2
C[C@@H](Br)[C@H](C)CBr -> CC(Br)C(C)(C)Br | -13 ± 2 | 259 ± 2
C[C@@H](Br)[C@H](C)CBr -> C[C@@H](Br)C[C@H](C)Br | 0 ± 2 | 312 ± 2
C[C@@H](Br)[C@H](C)CBr -> CC[C@@H](Br)[C@@H](C)Br | -6 ± 2 | 315 ± 2
CC12CN1C(=S)N2 -> CC(=N)CN=C=S | -140 ± 2 | 58 ± 2
CC12CN1C(=S)N2 -> CC1=NC1.N=C=S | 32 ± 2 | 188 ± 2
N=C1COC1(Br)CO -> Br.N=C1CO/C1=C\O | 77 ± 2 | 179 ± 2
N=C1COC1(Br)CO -> C=O.NC1=C(Br)OC1 | 160 ± 2 | 229 ± 2
N=C1COC1(Br)CO -> N=C(CBr)C(=O)CO | -86 ± 2 | 252 ± 2
N=C1COC1(Br)CO -> N[C@]12CO[C@@]1(Br)CO2 | 44 ± 2 | 288 ± 2
N=C1COC1(Br)CO -> N#CCOC(Br)CO | -63 ± 2 | 348 ± 3
N=C1COC1(Br)CO -> COC(Br)(C#N)CO | -47 ± 2 | 372 ± 2
CPOC1=C(F)N=C(Cl)C1 -> CPOC1=CC(Cl)N=C1F | -23 ± 3 | 140 ± 3
CPOC1=C(F)N=C(Cl)C1 -> CPOC1C=C(Cl)N=C1F | 11 ± 3 | 150 ± 3
CPOC1=C(F)N=C(Cl)C1 -> C/P=[O+]\[C-]1CC(Cl)=NC1F | 117 ± 9 | 205 ± 3
CPOC1=C(F)N=C(Cl)C1 -> C=P.O=C1CC(Cl)=NC1F | 103 ± 3 | 206 ± 3
CPOC1=C(F)N=C(Cl)C1 -> FC1=N[C@H](Cl)C[C@@]12CPO2 | -24 ± 3 | 269 ± 3
CPOC1=C(F)N=C(Cl)C1 -> FC1=N[C@]2(Cl)CPO[C@@H]1C2 | 364 ± 3 | 422 ± 3
C/C=C(/C(=O)F)C(=O)CC -> C=C/C(C(=O)F)=C(\O)CC | 30 ± 3 | 123 ± 3
C/C=C(/C(=O)F)C(=O)CC -> CCC1=C(C(=O)F)C(C)O1 | 66 ± 3 | 185 ± 3
C/C=C(/C(=O)F)C(=O)CC -> CCC1=C(C(=O)F)CCO1 | -17 ± 3 | 255 ± 3
C/C=C(/C(=O)F)C(=O)CC -> C/C=C(O)/C(=C\C)C(=O)F | 43 ± 3 | 304 ± 3
C/C=C(/C(=O)F)C(=O)CC -> C=CC(=C=O)C(=O)F.CC | 103 ± 3 | 332 ± 3